Isomers, calculated energies in kJ/mol (gas phase, no zero-point energy; best shapes found; from a machine-learned potential, ±1.8 kJ/mol)

COC[SiH2]C=N  0
COC[SiH]1CN1  2
COC[Si-]1C[NH2+]1  27